[1,3] hydrogen shift, calculated (electronic energies, gas phase; closed-shell steps only)

(barrier, reaction energy; kcal/mol)
- C[BH2-]C(C=[N+](C)C)c1ccc(C#N)cc1 → CBC(CN(C)C)c1ccc(C#N)cc1: 5.3 ± 1.1, -12.4 ± 1.1
- CC(C)=C/C(=C\N=S)C(C)C → CC(C)=CC(=C=NS)C(C)C: 48.8 ± 2.1, -2.8 ± 2.1
- C=CC(C)(C)CN=O → C=CC(C)(C)/C=N/O: 60.4 ± 0.6, -15.7 ± 0.6
- CCSC(C)([SiH3])C(C)=O → C=C(O)C(C)([SiH3])SCC: 69.6 ± 0.7, 11.4 ± 0.6
- COCC(O)(O)CC=O → COCC(O)(O)/C=C/O: 71.9 ± 0.4, 8.8 ± 0.4
- O=CCC(O)(O)C(F)(F)F → O/C=C/C(O)(O)C(F)(F)F: 72.2 ± 0.7, 10.1 ± 0.7
- CC(=O)C(C)(O)O → C=C(O)C(C)(O)O: 72.5 ± 0.3, 12.6 ± 0.3
- CCCC(=O)OCO → CC/C=C(/O)OCO: 74.6 ± 0.3, 30.1 ± 0.3
- CN(C)C(=N)CO → CN(C)/C(N)=C\O: 77.5 ± 0.5, 11.7 ± 0.5
- CN1C(=O)[C@H](F)[C@@H]1S → CN1C(O)=C(F)C1S: 93.8 ± 0.6, 36.1 ± 0.6